Calculated reactions, lowest barriers found (gas phase, no zero-point energy; products apart, ions in contact; from a machine-learned potential)

Start: C=CCC([O-])(F)F

| product | barrier (kJ/mol) | reaction energy (kJ/mol) | kind |
|---|---|---|---|
| C=C/C=C(\[O-])F.F | 53 ± 2 | -23 ± 2 | loss of hydrogen fluoride |
| C=CCC(=O)F.[F-] | 63 ± 2 | 31 ± 2 | dissociation |
| C=C([O-])F.C=CF | 197 ± 2 | 114 ± 2 |  |
| [CH2-]/C=C/C(O)(F)F | 208 ± 2 | 125 ± 2 | [1,3] hydrogen shift |
| F[C@]12C[C@H]1CO2.[F-] | 376 ± 2 | 269 ± 2 | loss of fluoride |


Start: C#C[C@]1(O)C[C@@H](Cl)O1

| product | barrier (kJ/mol) | reaction energy (kJ/mol) | kind |
|---|---|---|---|
| C#CC(=O)CC(O)Cl | 169 ± 2 | -69 ± 2 |  |
| C#CC(=C)O.O=CCl | 183 ± 2 | 21 ± 2 | retro-[2+2] cycloaddition |
| C#CC1(O)C=CO1.Cl | 215 ± 2 | 123 ± 2 | loss of hydrogen chloride |
| OC1=C=COC(Cl)C1 | 233 ± 2 | 5 ± 2 | [1,3] shift of a group |
| C#CC(=O)O.C=CCl | 254 ± 2 | -13 ± 2 | retro-[2+2] cycloaddition |
| C=C=C(O)CC(=O)Cl | 260 ± 9 | -96 ± 2 |  |